Computed activation energies (gas phase, no zero-point energy)

Reactions of C#C[C@]1(C)C[C@]1(Br)CC

| product | barrier (kcal/mol) |
|---|---|
| C=C=C(C)C/C(Br)=C/C | 43 ± 1 |
| C#C/C(C)=C(\CC)CBr | 44 ± 2 |
| Br.C#CC1(C)C/C1=C/C | 61 ± 1 |
| C=C1CC[C@@]2(Br)C[C@@]12C | 84 ± 2 |